Computed reactions and their energies (gas phase, no zero-point energy; products apart; closed-shell steps only; machine-learned potential, ±3 kJ/mol)

**C[C@H]1[C@H](CON)C[C@H]1C**

| product | reaction energy (kJ/mol) |
|---|---|
| C/C=C/CON.C=CC | 91 |
| C[C@@H]1[C@H](C)C[C@H]1C=O.N | -139 |